Calculated relative energies of isomers, kcal/mol (gas phase, no zero-point energy; best shapes found; from a machine-learned potential, ±0.9 kcal/mol)

| isomer | energy |
|---|---|
| N=CC1SC=C(N)C1=O | 0.0 |
| N=CC1=C(O)C(=N)CS1 | 4.1 |
| N=CC1SCC(=N)C1=O | 6.7 |
| N[C@]12CS[C@@H]3C=N[C@@]31O2 | 45.6 |

| isomer | energy |
|---|---|
| O=C1CC(=O)N(C2CCC2)C(=O)N1 | 0.0 |
| O=C1CC(O)=NC(=O)N1C1CCC1 | 14.1 |
| O=C1CC(=O)N(C2CCC2)C(O)=N1 | 19.2 |
| CC(=O)N(C(=O)N=C=O)C1CCC1 | 22.1 |
| O=C=NC(=O)C/C(O)=N/C1CCC1 | 37.0 |
| O=C=CC(=O)N/C(O)=N/C1CCC1 | 53.5 |